Computed reactions and their energies (electronic energies, gas phase; relative to separate molecules; ±0.8 kcal/mol)

From CC(=O)NCC(=O)O.CCO

| product | reaction energy (kcal/mol) | kind |
|---|---|---|
| CCOC(C)(O)NCC(=O)O | +5.3 | addition |
| CCOC(O)(O)CNC(C)=O | -3.8 | addition |